Loss of hydrogen cyanide: 10 computed examples (electronic energies, gas phase; products apart; closed-shell steps only; from a machine-learned potential)

(barrier, reaction energy; kJ/mol)
- N=CCc1occc1O → C#N.Cc1occc1O: 432 ± 3, 54 ± 3
- N=CC(C#CO)CNC#CN → C#N.NC#CNCC=C=CO: 168 ± 3, 9 ± 3
- C=NC(/C=C/Cl)CC → C#N.CC/C=C/CCl: 190 ± 2, 6 ± 2
- N=COCB(S)N=O → C#N.O=NB(S)CO: 282 ± 9, 56 ± 9
- C=NC(CC)CCC → C#N.CCCCCC: 329 ± 9, 16 ± 2
- C=NSC(=C)CCNC → C#N.CNCCC(C)=S: 152 ± 3, -28 ± 3
- C=NC(CC)C(=N)O → C#N.CC/C=C(/N)O: 239 ± 2, 66 ± 2
- N=CC1=COC(=O)CO1 → C#N.O=C1COC=CO1: 444 ± 3, 58 ± 3
- C=NC(C)(C)C(C)CO → C#N.CC(C)C(C)CO: 320 ± 9, 21 ± 3
- C=NC(/C=C/Cl)CC → C#N.CC/C=C\CCl: 200 ± 2, 11 ± 2